Calculated reactions, lowest barriers found (gas phase, electronic energies; reactants and products apart; closed-shell steps only)

C[C@H](N)[C@@](C)(F)S

| product | barrier (kcal/mol) | reaction energy (kcal/mol) |
|---|---|---|
| CC(=S)C(C)N.F | 44.7 ± 0.5 | 11.7 ± 0.5 |
| CC(F)=S.CCN | 75.2 ± 0.6 | 20.7 ± 0.5 |

CC1=CC1(F)CP

| product | barrier (kcal/mol) | reaction energy (kcal/mol) |
|---|---|---|
| CC1(F)C=C1CP | 38.9 ± 0.5 | -0.3 ± 0.5 |
| CC1=CC/1=C\P.F | 42.9 ± 0.5 | 20.2 ± 0.5 |
| C[C@H]1[C@@H]2PC[C@]12F | 45.5 ± 2.1 | -19.2 ± 0.5 |

CCC/C(O)=C(\O)P

| product | barrier (kcal/mol) | reaction energy (kcal/mol) |
|---|---|---|
| CCCC(=O)C(O)=P.[H][H] | 51.0 ± 0.6 | 15.3 ± 0.6 |
| CCCC(O)=C=P.O | 55.9 ± 0.6 | 19.0 ± 0.6 |
| CCCC(=O)C(O)P | 59.0 ± 0.6 | -11.1 ± 0.6 |
| C=C(O)C(=O)P.CC | 69.0 ± 0.6 | 7.0 ± 0.6 |

C=CCC(=C)C(=O)C(C)F

| product | barrier (kcal/mol) | reaction energy (kcal/mol) |
|---|---|---|
| C=C1CC(C)O/C1=C(/C)F | 54.8 ± 0.7 | -2.9 ± 0.7 |
| C=C1CCCO/C1=C(/C)F | 63.1 ± 0.7 | 0.4 ± 0.7 |
| C=C=C(OCC=C)C(C)F | 66.0 ± 0.7 | 34.2 ± 0.7 |
| C[C@H](F)C1=C2CC[C@@H](C2)O1 | 79.4 ± 0.8 | 38.4 ± 0.7 |

C=C=C1O[C@]1(C)[C@H](C)N

| product | barrier (kcal/mol) | reaction energy (kcal/mol) |
|---|---|---|
| C=C1C(=O)[C@]1(C)[C@H](C)N | 32.6 ± 2.1 | -11.2 ± 0.6 |
| C=C1[NH2+][C@@H](C)[C@@]2(C)O[C-]12 | 34.8 ± 0.7 | 30.0 ± 0.7 |
| C=C=C(O)C(=C)C(C)N | 53.5 ± 0.6 | -16.9 ± 0.6 |

O=CC(F)Cl

| product | barrier (kcal/mol) | reaction energy (kcal/mol) |
|---|---|---|
| F[C@H]1O[C@@H]1Cl | 58.0 ± 0.4 | 14.6 ± 0.3 |
| F[C@H]1O[C@H]1Cl | 67.2 ± 0.4 | 16.0 ± 0.3 |
| Cl.O=C=CF | 69.4 ± 2.0 | 29.1 ± 0.3 |
| O=C(Cl)CF | 69.8 ± 0.4 | -11.1 ± 0.4 |
| O/C=C(/F)Cl | 74.8 ± 0.3 | 8.3 ± 0.3 |
| F.O=C=CCl | 84.3 ± 0.5 | 15.6 ± 0.4 |
| O=C(F)CCl | 96.4 ± 0.3 | -19.4 ± 0.3 |

C=CC(=C=S)NCC

| product | barrier (kcal/mol) | reaction energy (kcal/mol) |
|---|---|---|
| CCNC1=CCC1=S | 26.5 ± 0.6 | -7.8 ± 0.6 |
| C=C/C(C=S)=N\CC | 51.8 ± 2.1 | -6.1 ± 0.6 |
| C=C.C=CC(=N)C=S | 56.3 ± 0.6 | 15.1 ± 0.6 |
| C/C=C(/C#[S+])[N-]CC | 59.3 ± 0.9 | 35.8 ± 0.6 |
| CC1CCNC1=C=S | 97.8 ± 0.6 | -14.2 ± 0.6 |

C#CC(=N)SC.ClC1C=NO1

| product | barrier (kcal/mol) | reaction energy (kcal/mol) |
|---|---|---|
| CSC1=C=CN2O[C@H](Cl)[C@H]2N1 | 29.0 ± 0.8 | -4.6 ± 0.8 |
| C=C(C(=N)SC)N1C=C(Cl)O1 | 37.0 ± 0.8 | -27.3 ± 0.8 |